Calculated reaction energies (electronic energies, gas phase; products apart; machine-learned potential)

product, reaction energy (kJ/mol)

From SNC1(Cl)CCOC1
Cl.S/N=C1/CCOC1	+50 ± 2
Cl.S/N=C1\CCOC1	+48 ± 2
Cl.SNC1=CCOC1	+84 ± 2
C=CC(Cl)(CO)NS	+52 ± 2

From CNC1(N)SNN1C
CN/C(N)=[N+](\C)N[S-]	-13 ± 3
CN=N.CNC(N)=S	-80 ± 3

From OCOCC1OCO1
C=O.O=CCOCO	-4 ± 1
C=O.OCC1OCO1	+64 ± 1

From N[C@@]12C=C(C[C@@H]1Br)OCO2
C=O.NC1=CC(=O)CC1Br	-287 ± 3
C=C1CC(Br)C(=N)OCO1	-249 ± 3